Computed reactions, easiest found (gas phase, electronic energies; machine-learned potential, ±3 kJ/mol)

reaction, barrier, reaction energy (kJ/mol)
CCC1=C(F)C(C)C=C1F >> CCC1=C(F)CC(C)=C1F  143  -8
CCC1=C(F)C(C)C=C1F >> CCC1=C(F)C=C(C)C1F  147  4
CCC1=C(F)C(C)C=C1F >> CCC1=C(F)C=CC1(C)F  199  4
CCC1=C(F)C(C)C=C1F >> CCC1=C(F)C[C@H]2C[C@@]12F  311  40